Substituent effects on [R][CH+]C(C)C ([1,2] hydrogen shift), calculated (electronic energies, gas phase; lowest routes found)

R = chloro: CC(C)[CH+]Cl → C[C+](C)CCl

| R | barrier (kJ/mol) | reaction energy (kJ/mol) |
|---|---|---|
| 4-chlorophenyl | 74 ± 3 | +16 ± 3 |
| 4-methylphenyl | 78 ± 2 | +54 ± 2 |
| 4-(trifluoromethyl)phenyl | 47 ± 4 | +2 ± 4 |
| 4-pyridyl | 40 ± 3 | -17 ± 3 |
| bromo | 12 ± 2 | -37 ± 2 |
| phenyl | 65 ± 2 | +9 ± 2 |
| chloro | 11 ± 1 | -34 ± 1 |
| cyclopropyl | 43 ± 1 | +19 ± 1 |